Reactions found by calculation (gas phase, electronic energies; products apart; closed-shell steps only)

reactant: C=[C:1]=C[CH:2]1C[S:3]1
product: C=[C:1]1C=[CH:2]C[S:3]1
bonds: broken C2-S3; formed C1-S3
barrier: 41.9 ± 2.0 kcal/mol
reaction energy: -33.8 ± 0.4 kcal/mol

reactant: C(=C[CH:2]1C[S:3]1)=[CH2:1]
product: C(/C=[CH:2]\C[SH:3])#[CH:1]
bonds: broken C1-H4, C2-S3; formed S3-H4
barrier: 43.3 ± 2.0 kcal/mol
reaction energy: +1.7 ± 0.4 kcal/mol

reactant: C=C=C[CH:1]1[CH2:2][S:3]1
product: C=C=C[CH2:1][CH:2]=[S:3]
bonds: broken C1-S3, C2-H4; formed C1-H4
barrier: 51.0 ± 0.4 kcal/mol
reaction energy: +3.2 ± 0.4 kcal/mol

reactant: C=[C:1]=C[CH:2]1[CH2:3][S:4]1
product: C=[CH:1]/C=[CH:2]\[CH:3]=[S:4]
bonds: broken C2-S4, C3-H5; formed C1-H5
barrier: 51.6 ± 2.0 kcal/mol
reaction energy: -16.2 ± 0.4 kcal/mol

reactant: C=C=C[CH:1]1C[S:2]1
product: C=[C-]/C=[C:1]1\C[SH+:2]1
bonds: broken C1-H3; formed S2-H3
barrier: 66.6 ± 0.4 kcal/mol
reaction energy: +61.0 ± 0.5 kcal/mol

reactant: C1C/C(=[C:2](\[CH3:1])[Cl:3])CS1
product: C1CC(=[C:2]=[CH2:1])CS1.[ClH:3]
bonds: broken C1-H4, C2-Cl3; formed Cl3-H4
barrier: 67.5 ± 0.6 kcal/mol
reaction energy: +33.0 ± 0.6 kcal/mol

reactant: C/[C:1](Cl)=C1\C[CH2:2][S:3][CH2:4]1
product: C[CH:1](Cl)C(C[CH:2]=[S:3])=[CH2:4]
bonds: broken C2-H5, S3-C4; formed C1-H5
barrier: 69.8 ± 2.1 kcal/mol
reaction energy: +19.1 ± 0.6 kcal/mol

reactant: C/C(Cl)=C1/C[S:3][CH2:2][CH2:1]1
product: C/C(Cl)=C(/C[SH:3])[CH:1]=[CH2:2]
bonds: broken C1-H4, C2-S3; formed S3-H4
barrier: 75.4 ± 0.6 kcal/mol
reaction energy: +16.2 ± 0.6 kcal/mol